Calculated relative energies of isomers, kcal/mol (gas phase, no zero-point energy; best shapes found; from a machine-learned potential, ±0.6 kcal/mol)

isomer,energy
Cc1cccnc1C,0
C=C1NC=CC=C1C,21
C=C1N=CC=CC1C,33
CC1=NC=C[C@H]2C[C@@H]12,35
C=C1C(C)=CC2CN12,49
C[C@H]1[C@H]2C=CN3C[C@]123,82